Computed reactions, easiest found (electronic energies, gas phase; products apart)

From COC(N)C(C)=C=S
→ C/C(C=S)=C\N.C=O: Ea = 41.8 ± 0.6 kcal/mol; reaction energy -0.5 ± 0.6 kcal/mol
→ C=[O+]C(N)/C(C)=C/[S-]: Ea = 43.6 ± 2.1 kcal/mol; reaction energy +42.0 ± 2.1 kcal/mol
→ C/C(C=S)=C/N.C=O: Ea = 43.9 ± 0.6 kcal/mol; reaction energy -1.6 ± 0.6 kcal/mol
→ CC1=C(S)COC1N: Ea = 47.0 ± 0.6 kcal/mol; reaction energy -23.8 ± 0.6 kcal/mol
→ CC(=C=S)C=N.CO: Ea = 52.7 ± 0.6 kcal/mol; reaction energy +13.2 ± 0.6 kcal/mol